Addition, calculated (gas phase, no zero-point energy; relative to separate molecules; closed-shell steps only)

(barrier, reaction energy; kJ/mol)
- C=COC.CC(=O)C(C)C → COC(C)OC(C)=C(C)C: 148 ± 2, -32 ± 2
- C#N.C=CC(C)=O → C=C=C(C)OC=N: 219 ± 2, 76 ± 2
- CC=O.O=[O+][O-] → O=CCOOO: 120 ± 9, -163 ± 5
- F.N#Cc1ccc(CC=O)cc1 → N#CC1=C[C@H](F)[C@@H](CC=O)C=C1: 273 ± 4, 96 ± 4
- C[SiH2]/C=N/P.N#CC1ONS1 → C[SiH2]C(N=C=C1ONS1)NP: 125 ± 3, 18 ± 3
- C1=CCC=C1.N#CCCC=O → N#CCCC(=O)C1C=CCC1: 171 ± 3, -109 ± 3
- COCC(C)=O.NO → COCC(C)(O)NO: 113 ± 2, -63 ± 2
- O=CCCCO.c1c[nH]cn1 → O=CCC[C@H](O)[C@@H]1N=CCN1: 311 ± 3, 3 ± 3
- CN.O=CCC(=O)O → CNC(O)CC(=O)O: 101 ± 2, -69 ± 2
- CC=O.NO → CC(O)NO: 122 ± 2, -74 ± 1
- C=CO.CC#CCC=O → CC#C/C=C\OC(C)O: 125 ± 2, -74 ± 2
- CC(=O)CF.c1ccncc1 → O=C(CF)CC1C=CCC=N1: 285 ± 3, 41 ± 3
- CC(=O)S(C)(=O)=O.P → CC(OP)=S(C)(=O)O: 256 ± 9, 155 ± 2
- CC=O.Oc1ccccc1 → CC(=O)[C@@H]1C=C[C@@H](O)C=C1: 245 ± 2, 41 ± 2
- CC(=O)CC(=O)O.CC(=O)O → C=C(CC(=O)O)OC(C)(O)O: 175 ± 2, 64 ± 2
- COCC(C)=O.c1ccoc1 → CO/C=C(\C)OC1C=COC1: 197 ± 2, 55 ± 2
- CC(=O)c1ccc(Cl)cc1.NN → CC(O)(NN)c1ccc(Cl)cc1: 132 ± 4, -48 ± 4
- C1=CCC=C1.NCC=O → NCC(=O)C1C=CCC1: 151 ± 3, -106 ± 3
- C=P(C)(C)C.O=CCO → CP(C)(C)(C)OCC=O: -9 ± 3, -85 ± 3
- Br.C#CCC=O → C#CCC(O)Br: 81 ± 2, -59 ± 2
- CC(=O)C=O.Oc1ccccc1 → C[C@H](C=O)O[C@@H]1C=CC=CC1=O: 237 ± 2, 75 ± 2
- C/N=C1\CC1=S.C=CNCO → C=C[NH+](CO)C1([S-])C/C1=N\C: 9 ± 3, -16 ± 3
- COC(=O)CC=O.O=CO → COC(O)(CC=O)OC=O: 55 ± 2, 14 ± 2
- C=CN(C)C.O=CCO → CC(OCC=O)N(C)C: 124 ± 3, -56 ± 3
- F.O=CCc1ccc(C(F)(F)F)cc1 → OC(F)Cc1ccc(C(F)(F)F)cc1: 137 ± 4, -54 ± 4